Lowest calculated barriers found (electronic energies, gas phase; reactants and products apart; closed-shell steps only)

C/N=C(\C)C1=CNC1
  C=C(C=N)/C(C)=N/C   barrier 30 ± 1 kcal/mol; ΔE = -16 ± 1 kcal/mol
  CN/C(C)=C1/C=NC1   barrier 72 ± 1 kcal/mol; ΔE = -3 ± 1 kcal/mol

COC(F)C1CC1
  COC=C1CC1.F   barrier 62 ± 1 kcal/mol; ΔE = +30 ± 1 kcal/mol
  C=CCC(F)OC   barrier 71 ± 1 kcal/mol; ΔE = -6 ± 1 kcal/mol
  CO/C=C\CCF   barrier 73 ± 1 kcal/mol; ΔE = +1 ± 1 kcal/mol
  C=C(C)C(F)OC   barrier 73 ± 2 kcal/mol; ΔE = -6 ± 1 kcal/mol
  CC/C=C(\F)OC   barrier 81 ± 2 kcal/mol; ΔE = -3 ± 1 kcal/mol
  CO.FC=C1CC1   barrier 87 ± 1 kcal/mol; ΔE = +38 ± 1 kcal/mol
  CO[C@@H]1CC[C@H]1F   barrier 98 ± 1 kcal/mol; ΔE = +2 ± 1 kcal/mol

O/C=C/C(F)(F)F.[SiH4]
  FC(F)(F)/C=C/O[SiH3].[H][H]   barrier 43 ± 1 kcal/mol; ΔE = -15 ± 1 kcal/mol
  OCC([SiH3])C(F)(F)F   barrier 56 ± 1 kcal/mol; ΔE = -27 ± 1 kcal/mol
  O/C([SiH3])=C/C(F)(F)F.[H][H]   barrier 78 ± 1 kcal/mol; ΔE = +8 ± 1 kcal/mol

C=COC.NC/C=C\O
  CO[C@@H](C)[C@H](C=O)CN   barrier 30 ± 1 kcal/mol; ΔE = -25 ± 1 kcal/mol
  CO[C@@H](C)[C@@H](C=O)CN   barrier 32 ± 1 kcal/mol; ΔE = -25 ± 1 kcal/mol
  COCCC(C=O)CN   barrier 39 ± 1 kcal/mol; ΔE = -24 ± 1 kcal/mol
  CO[C@@H](C)[C@H](O)/C=C\N   barrier 43 ± 1 kcal/mol; ΔE = -23 ± 1 kcal/mol